Computed reactions, easiest found (electronic energies, gas phase; reactants and products apart; closed-shell steps only)

Start: C[C@@H](/C=N/O)[C@H](F)NN

| product | barrier (kJ/mol) | reaction energy (kJ/mol) |
|---|---|---|
| C[C@H]1[C@H](NO)NN[C@H]1F | 239 ± 3 | -6 ± 3 |
| C[C@@H](/C=[NH+]/[O-])[C@H](F)NN | 241 ± 3 | +49 ± 3 |
| C[C@@H]1[C@H](F)N(N)[C@H]1NO | 257 ± 3 | +60 ± 3 |
| C[C@@H](C#N)[C@H](F)NN.O | 283 ± 3 | -132 ± 3 |
| C/C(=C/NO)C(F)NN | 307 ± 3 | +51 ± 3 |

Start: CN1[C@@H]2N[C@@H]2[C@]1(C)CCl

| product | barrier (kJ/mol) | reaction energy (kJ/mol) |
|---|---|---|
| CN1C=[NH+][CH-]C1(C)CCl | 142 ± 9 | -1 ± 3 |
| CN1CC(=N)C1(C)CCl | 181 ± 3 | -93 ± 3 |
| C[NH+]1C2NC2C1(C)[CH-]Cl | 266 ± 3 | +240 ± 3 |

Start: COC(P)=C=C=C1CCS1

| product | barrier (kJ/mol) | reaction energy (kJ/mol) |
|---|---|---|
| COC(=P)C#CC1CCS1 | 196 ± 3 | -34 ± 3 |
| COC1PC1=C=C1CCS1 | 208 ± 9 | +11 ± 3 |
| CO.P=C=C=C=C1CCS1 | 233 ± 3 | +78 ± 3 |

Start: CCCC/C(Cl)=C(\C)N

| product | barrier (kJ/mol) | reaction energy (kJ/mol) |
|---|---|---|
| CCCC=C=C(C)N.Cl | 267 ± 3 | +144 ± 3 |
| C=C(Cl)C(C)N.C=CC | 274 ± 3 | +129 ± 3 |

Start: C=C(F)C(C)(C)C(=O)F

| product | barrier (kJ/mol) | reaction energy (kJ/mol) |
|---|---|---|
| C#CC(C)(C)C(=O)F.F | 316 ± 3 | +116 ± 3 |
| C=C(C)C(=C)F.O[C]F | 362 ± 3 | +291 ± 3 |
| CC1(C)C(F)=CC1(O)F | 383 ± 3 | +99 ± 3 |

Start: CC(=O)N(C1=CC1)C(C)(C)Cl

| product | barrier (kJ/mol) | reaction energy (kJ/mol) |
|---|---|---|
| C=C=O.CC(C)(Cl)N=C1CC1 | 215 ± 3 | +66 ± 3 |
| C=C(C)Cl.CC(=O)N=C1CC1 | 241 ± 3 | +38 ± 3 |
| CC(C)(Cl)N=C1C=C1.CC=O | 292 ± 3 | +116 ± 3 |
| C[C-](O)[N+](=C1C=C1)C(C)(C)Cl | 343 ± 3 | +320 ± 3 |

Start: C[C@@H]1C[C@@]1(O)[C@H](C)N(C)C

| product | barrier (kJ/mol) | reaction energy (kJ/mol) |
|---|---|---|
| C=CC[C@@H](O)[C@H](C)N(C)C | 306 ± 9 | -7 ± 3 |
| C/C(=C(/O)C(C)C)N(C)C | 313 ± 9 | -43 ± 3 |
| C/C(=C1/CC1C)N(C)C.O | 347 ± 3 | +85 ± 3 |
| C[C@@H]1C=C1[C@H](C)N(C)C.O | 361 ± 3 | +166 ± 3 |

Start: C=CO/C(CCOC)=N/C

| product | barrier (kJ/mol) | reaction energy (kJ/mol) |
|---|---|---|
| C=CO/C(C=C)=N/C.CO | 264 ± 3 | +69 ± 3 |
| C=C=O.CN[C]CCOC | 353 ± 3 | +205 ± 3 |
| C/N=C1\C[C@@H](OC)[C@H](C)O1 | 393 ± 3 | -84 ± 3 |

Start: CCC(O)N(C)C1CC1

| product | barrier (kJ/mol) | reaction energy (kJ/mol) |
|---|---|---|
| CCC=O.CNC1CC1 | 161 ± 3 | +59 ± 3 |
| CC.CN(C=O)C1CC1 | 325 ± 3 | -2 ± 3 |

Start: CSC=C=CN.NC/C(Cl)=C/O

| product | barrier (kJ/mol) | reaction energy (kJ/mol) |
|---|---|---|
| CS/C=C\[C@@H](N)[C@@](Cl)(C=O)CN | 71 ± 4 | -165 ± 4 |
| CS[C@@H](/C=C\N)[C@@H](O)/C(Cl)=C/N | 147 ± 4 | -166 ± 4 |

Start: CC1(/C=C\F)CN1CO

| product | barrier (kJ/mol) | reaction energy (kJ/mol) |
|---|---|---|
| C=NC/C(C)=C\C(O)F | 229 ± 3 | -79 ± 3 |
| C=C(/C=C\F)CNCO | 245 ± 3 | -48 ± 3 |
| C=NC(C)(/C=C\F)CO | 252 ± 3 | -39 ± 3 |
| CC(=C=CF)CNCO | 263 ± 3 | +16 ± 3 |

Start: C/C(CON)=C(/Br)C(C)Cl

| product | barrier (kJ/mol) | reaction energy (kJ/mol) |
|---|---|---|
| C=C(C)[C@@H](Br)[C@H](C)Cl.N=O | 192 ± 3 | +81 ± 3 |